Computed barriers for different R in [R]C1C=CCC1 with methaniminium (addition) (gas phase, no zero-point energy; relative to the pair in contact; lowest routes found; ±3 kJ/mol)

R = chloromethyl: C=[NH2+].ClCC1C=CCC1 → [NH3+]CC1C=C(CCl)CC1

barrier, reaction energy (kJ/mol)
- methyl  35  -127
- hydroxy  49  -145
- formyl  41  -121
- methylthio  96  -92
- cyclopropyl  33  -137
- bromo  54  -117
- chloromethyl  45  -135